[1,2] hydrogen shift, calculated reaction energy (electronic energies, gas phase; closed-shell steps only; ±2 kJ/mol)

(reaction energy; kJ/mol)
CC1=CC(N=O)=[PH]=N1 | Cc1cc(N=O)p[nH]1 | -103
FC1=CC=[PH]=N1 | Fc1ccp[nH]1 | -52
C/C(S)=C(/N)O | CC([S-])C(=[NH2+])O | +44
C#C/C(S)=C(/N)CN | C#CC([S-])C(=[NH2+])CN | +89
C=NNC(C)C1=N[SH+][BH2-]C1=S | C=NNC(C)C1=[NH+]S[BH2-]C1=S | -54
CCCC/N=N\C(F)=C=C=O | CCC/C=[NH+]/N=C(/F)C#C[O-] | -56
FC1=NCSC1=S | Fc1[nH+]csc1[S-] | +75
CC#CO/C=C1\O[SiH2]1 | CC#CO[C]C1O[SiH2]1 | +152
C#CC(CC)N=C | C#C[C-](CC)[NH+]=C | +85
C=C=CC1CS1 | C=[C-]/C=C1\C[SH+]1 | +255